Calculated reactions, lowest barriers found (electronic energies, gas phase; products apart, ions in contact; closed-shell steps only; from a machine-learned potential)

Start: O[SiH]1NNCNN1

| product | reaction energy (kJ/mol) | barrier (kJ/mol) | kind |
|---|---|---|---|
| [O-][SiH]1NNCN[NH2+]1 | 101 ± 2 | 194 ± 2 | [1,3] hydrogen shift |
| C=NN[SiH](O)NN | 6 ± 2 | 245 ± 3 |  |
| N[Si]1(O)NCNN1 | -226 ± 2 | 295 ± 3 |  |
| N=CNN[SiH](N)O | -131 ± 2 | 304 ± 9 |  |
| N[C@@H]1NN[Si@@H](O)N1 | -109 ± 2 | 374 ± 2 |  |
| O[Si@]12NN[C@H]1NN2.[H][H] | 217 ± 2 | 377 ± 2 | loss of hydrogen |

Start: NCCNOCN

| product | reaction energy (kJ/mol) | barrier (kJ/mol) | kind |
|---|---|---|---|
| N=CCN.NCO | -80 ± 2 | 256 ± 2 |  |
| C=N.NCCNO | 89 ± 2 | 273 ± 2 |  |
| C=CNOCN.N | 65 ± 2 | 317 ± 2 | loss of ammonia |
| C=N.C=[NH2+].NC[O-] | 298 ± 9 | 323 ± 9 |  |

Start: CNOC(N)N(N)CF

| product | reaction energy (kJ/mol) | barrier (kJ/mol) | kind |
|---|---|---|---|
| CNO.N=CN(N)CF | 47 ± 3 | 182 ± 3 |  |
| C=N.NC(O)N(N)CF | -80 ± 3 | 252 ± 3 |  |

Start: C[C@@H](N)[C@@]1(C)C[C@@H]1C

| product | reaction energy (kJ/mol) | barrier (kJ/mol) | kind |
|---|---|---|---|
| CC/C=C(\C)C(C)N | -23 ± 2 | 291 ± 2 |  |

Start: CC[SiH](NC)C(S)=C=C=S

| product | reaction energy (kJ/mol) | barrier (kJ/mol) | kind |
|---|---|---|---|
| CC[Si@@]1(NC)C(=C=S)[C@@H]1S | 5 ± 3 | 217 ± 3 |  |
| CN[SiH]1CCC(C=S)=C1S | -117 ± 3 | 277 ± 9 |  |

Start: CO[C@@H](C)P(S)O[C@@](C)(N)S

| product | reaction energy (kJ/mol) | barrier (kJ/mol) | kind |
|---|---|---|---|
| CC(N)=S.COC(C)P(O)S | -6 ± 3 | 106 ± 3 |  |
| CO[C@@H](C)P(S)O[C@@](C)([NH3+])[S-] | 58 ± 3 | 127 ± 3 | [1,3] hydrogen shift |
| CC(=N)S.COC(C)P(O)S | 36 ± 3 | 131 ± 3 |  |
| CC(N)(S)OP=S.CCOC | 26 ± 3 | 249 ± 3 |  |
| C=CP(S)OC(C)(N)S.CO | 74 ± 3 | 287 ± 3 | loss of methanol |

Start: S=NCN1CN1

| product | reaction energy (kJ/mol) | barrier (kJ/mol) | kind |
|---|---|---|---|
| C1=NN1.C=NS | 67 ± 9 | 153 ± 9 |  |
| [NH-]N1CN=[S+]C1 | -7 ± 9 | 166 ± 9 | [1,5] shift of a group |
| NC/N=C\N=S | -154 ± 9 | 187 ± 9 |  |
| NC/N=C/N=S | -156 ± 9 | 200 ± 9 |  |
| S/N=C/N1CN1 | -90 ± 9 | 214 ± 9 | [1,3] hydrogen shift |

Start: CC(C)(C)C(N)Cl

| product | reaction energy (kJ/mol) | barrier (kJ/mol) | kind |
|---|---|---|---|
| CC(C)(C)C=N.Cl | 75 ± 2 | 96 ± 2 | loss of hydrogen chloride |
| CC(N)C(C)(C)Cl | 8 ± 2 | 242 ± 2 |  |
| CC(C)(C)C(=N)Cl.[H][H] | 121 ± 2 | 443 ± 2 | loss of hydrogen |
| CC(C)C.N=CCl | 96 ± 2 | 443 ± 2 |  |